Calculated reactions, lowest barriers found (gas phase, no zero-point energy; reactants and products apart; closed-shell steps only; machine-learned potential)

# C/C=C1\NS1.CC1=CSSC1
→ C/C=C1\NC(C)(C=S)CSS1: barrier 23 ± 2 kcal/mol, reaction energy -44 ± 1 kcal/mol
→ CC1[C-]2N[S+]2C2(C)CSSC12: barrier 29 ± 1 kcal/mol, reaction energy +1 ± 1 kcal/mol
→ C=CC1(C2(C)CSSC2)NS1: barrier 36 ± 1 kcal/mol, reaction energy -29 ± 1 kcal/mol
→ CC1=CSS[C@@H]1[C@@H](C)[C@@H]1NS1: barrier 37 ± 1 kcal/mol, reaction energy -35 ± 1 kcal/mol
→ C=C1CSS[C@@H]1[C@@H](C)[C@@H]1NS1: barrier 39 ± 1 kcal/mol, reaction energy -31 ± 1 kcal/mol

---

# CNCBr.N#C/C=N\C=O
→ CN(CBr)C(O)/N=C\C#N: barrier 31 ± 1 kcal/mol, reaction energy -15 ± 1 kcal/mol
→ CN(CBr)C(=N)/C=N\C=O: barrier 49 ± 1 kcal/mol, reaction energy -17 ± 1 kcal/mol

---

# C/C=C(/C)C(=S)CP
→ C/C=C(/C)C1CPS1: barrier 48 ± 2 kcal/mol, reaction energy -14 ± 1 kcal/mol
→ C=P.CCC(C)=C=S: barrier 53 ± 1 kcal/mol, reaction energy +31 ± 1 kcal/mol
→ CC1=C(CP)SCC1: barrier 60 ± 1 kcal/mol, reaction energy -16 ± 1 kcal/mol
→ CC/C(C)=C1/SC1P: barrier 60 ± 2 kcal/mol, reaction energy +8 ± 1 kcal/mol
→ CCC1(C)PCC1=S: barrier 65 ± 1 kcal/mol, reaction energy -8 ± 1 kcal/mol
→ C[C@@H]1C(=S)CP[C@@H]1C: barrier 73 ± 1 kcal/mol, reaction energy -19 ± 1 kcal/mol

---

# C=C1CCOC1(CPC)OC
→ C=O.CPCC1=C(C)CCO1: barrier 46 ± 1 kcal/mol, reaction energy +11 ± 1 kcal/mol
→ C=C(CCO)/C(=C\PC)OC: barrier 60 ± 1 kcal/mol, reaction energy +13 ± 1 kcal/mol
→ CO/C(CPC)=C(\C)CC=O: barrier 77 ± 2 kcal/mol, reaction energy +3 ± 1 kcal/mol

---

# CC[C@@]1(CO)C[C@H]1N
→ C=C(CC)CC=N.O: barrier 60 ± 1 kcal/mol, reaction energy 0 ± 1 kcal/mol
→ CCC1(CCN)CO1: barrier 71 ± 1 kcal/mol, reaction energy +4 ± 1 kcal/mol
→ CC[C@@]1(CO)[CH-][C@H]1[NH3+]: barrier 76 ± 1 kcal/mol, reaction energy +70 ± 1 kcal/mol
→ CCC(C[O-])CC=[NH2+]: barrier 77 ± 1 kcal/mol, reaction energy +55 ± 1 kcal/mol
→ C=C(CC)C(N)CO: barrier 83 ± 1 kcal/mol, reaction energy -7 ± 1 kcal/mol
→ CCC(C)(C=N)CO: barrier 86 ± 1 kcal/mol, reaction energy -14 ± 1 kcal/mol
→ CC[C@@]1(O)CC[C@H]1N: barrier 87 ± 1 kcal/mol, reaction energy -8 ± 1 kcal/mol

---

# CO[C@@](S)(Br)S[C@H](C)Cl
→ Br.COC(=S)SC(C)Cl: barrier 16 ± 1 kcal/mol, reaction energy -3 ± 1 kcal/mol
→ CC(S)Cl.COC(=S)Br: barrier 38 ± 1 kcal/mol, reaction energy +7 ± 1 kcal/mol
→ CC(Cl)SC(=S)Br.CO: barrier 43 ± 1 kcal/mol, reaction energy +7 ± 1 kcal/mol
→ C=CSC(S)(Br)OC.Cl: barrier 52 ± 1 kcal/mol, reaction energy +20 ± 1 kcal/mol
→ CO[C@](Br)(SS)[C@H](C)Cl: barrier 66 ± 1 kcal/mol, reaction energy -12 ± 1 kcal/mol
→ C=CCl.COC(S)(S)Br: barrier 73 ± 1 kcal/mol, reaction energy +26 ± 1 kcal/mol